Computed activation energies (gas phase, electronic energies; closed-shell steps only)

Start: CC1(OCl)CON1CF

| product | barrier (kcal/mol) |
|---|---|
| C/C(=N/CF)OCl.C=O | 39.4 ± 2.1 |
| C/C(=N\CF)OCl.C=O | 41.3 ± 2.1 |
| CC1=CON1CF.OCl | 53.0 ± 0.7 |

Start: CO/C(=C\CCN)CO

| product | barrier (kcal/mol) |
|---|---|
| C=CC(CO)OC.C=N | 55.1 ± 0.6 |
| C=C/C=C(/CO)OC.N | 65.5 ± 0.7 |
| C=O.CO/C=C\CCN | 88.5 ± 0.6 |
| C/C=C(/CO)OC.C=N | 105.3 ± 0.7 |

Start: C=CCOC(C#N)C=C

| product | barrier (kcal/mol) |
|---|---|
| C=CC.C=CC(=O)C#N | 41.9 ± 0.7 |
| C/C=C/C#N.C=CC=O | 43.2 ± 0.6 |
| N#CC1=CCCCCO1 | 45.2 ± 0.6 |
| C=CC=C=N.C=CC=O | 58.7 ± 0.6 |
| C=CCOC1(C=C)C=N1 | 75.6 ± 0.7 |
| C=CCOC1[C]NC=C1 | 92.5 ± 0.6 |

Start: CNO[C@@](C)(F)[C@@](C)(Br)CN

| product | barrier (kcal/mol) |
|---|---|
| C=N.C[C@](O)(F)[C@@](C)(Br)CN | 55.6 ± 0.8 |
| C=N.CNO[C@@](C)(F)[C@@H](C)Br | 104.3 ± 0.8 |

Start: OC1C=C(Cl)ON1

| product | barrier (kcal/mol) |
|---|---|
| O=C(Cl)[C@@H]1N[C@@H]1O | 31.7 ± 2.1 |
| Clc1ccno1.O | 40.8 ± 0.5 |
| OC1(Cl)C=CNO1 | 57.6 ± 0.5 |

Start: C/C(=N/[C@@H](C)[SiH3])[C@@H](P)C=N

| product | barrier (kcal/mol) |
|---|---|
| C/C([SiH3])=N/[C@@]1(C)[C@@H](N)[C@@H]1P | 40.6 ± 0.7 |
| CC(=N/C(C)[SiH3])/C(P)=C/N | 61.9 ± 0.7 |
| C/C([SiH3])=N/C(C)=C/P.C=N | 62.0 ± 2.1 |
| C/C=N\C(C)=C(/P)C=N.[SiH4] | 67.2 ± 0.7 |
| C/C=N/C(C)[SiH3].N=CC=P | 77.7 ± 0.8 |
| C.CC(/N=C\[SiH3])=C(\P)C=N | 81.0 ± 0.7 |